Calculated relative energies of isomers, kcal/mol (electronic energies, gas phase; best shapes found; machine-learned potential, ±0.5 kcal/mol)

| isomer | energy |
|---|---|
| CC(C)C(C)C=C=O | 0 |
| C/C=C\C(O)=C(C)C | 4 |
| CC1C=C(O)C1(C)C | 10 |